Computed reactions and their energies (gas phase, electronic energies; reactants and products apart; closed-shell steps only; machine-learned potential)

SC1CO1.c1cc[nH]c1
1. C1=C[C@@H](S[C@@H]2CO2)NC1; reaction energy +17 ± 3 kJ/mol  (addition)
2. C1=CN[C@@H](S[C@@H]2CO2)C1; reaction energy -8 ± 3 kJ/mol  (addition)

C#CC1CO1.c1cc[nH]c1
1. C1=C[C@@H]2N[C@H]1C=C2[C@H]1CO1; reaction energy -37 ± 3 kJ/mol  ([4+2] cycloaddition)
2. C(=CC1CC=CN1)=C1CO1; reaction energy +31 ± 3 kJ/mol  (addition)
3. OCC=C=CC1[C]NC=C1; reaction energy +48 ± 3 kJ/mol
4. C1=CCO[C@@H]2C=CN[C@@H]2C=1; reaction energy -47 ± 3 kJ/mol
5. C(=CC1C=CNC1)=C1CO1; reaction energy +36 ± 3 kJ/mol  (addition)
6. C=C([C@@H]1C=CN=C1)[C@@H]1CO1; reaction energy -94 ± 3 kJ/mol  (addition)
7. C=C([C@@H]1C=CN=C1)[C@H]1CO1; reaction energy -91 ± 3 kJ/mol  (addition)
8. C1=C[C@@H](/C=C/[C@@H]2CO2)C=N1; reaction energy -92 ± 3 kJ/mol  (addition)
9. C(#C[C@H]1C=CCN1)[C@@H]1CO1; reaction energy +15 ± 3 kJ/mol  (addition)
10. C1=C[C@@H](/C=C/[C@H]2CO2)C=N1; reaction energy -92 ± 3 kJ/mol  (addition)
11. C=C(C1CO1)n1cccc1; reaction energy -158 ± 3 kJ/mol  (addition)
12. C#C[C@@H]1O[C@@H]1[C@@H]1C=CCN1; reaction energy +5 ± 3 kJ/mol  (addition)
13. C1=C[C@@H]2C=C([C@@H]3CO3)[C@@H]2N1; reaction energy -39 ± 3 kJ/mol  ([2+2] cycloaddition)
14. OC[C@@H]1C=C1[C@H]1[C]NC=C1; reaction energy +111 ± 3 kJ/mol

CN(C)C1CO1.[SiH4]
1. C=CN(C)C.O[SiH3]; reaction energy -216 ± 2 kJ/mol
2. CC(O[SiH3])N(C)C; reaction energy -284 ± 2 kJ/mol
3. CN(C)C(O)C[SiH3]; reaction energy -185 ± 2 kJ/mol

NCC1CO1.[SiH4]
1. C=CCN.O[SiH3]; reaction energy -202 ± 2 kJ/mol
2. NCCCO[SiH3]; reaction energy -262 ± 2 kJ/mol
3. CC(CN)O[SiH3]; reaction energy -275 ± 2 kJ/mol

C1CC(C2CO2)C1.[SiH4]
1. [SiH3]OCCC1CCC1; reaction energy -260 ± 2 kJ/mol
2. CC(O[SiH3])C1CCC1; reaction energy -276 ± 2 kJ/mol
3. [SiH3]OCC1CCCC1; reaction energy -340 ± 2 kJ/mol
4. OCC([SiH3])C1CCC1; reaction energy -159 ± 2 kJ/mol

SC1CO1.[SiH4]
1. [SiH3]OCCS; reaction energy -275 ± 1 kJ/mol
2. [H][H].[SiH3]SC1CO1; reaction energy -40 ± 1 kJ/mol
3. CC(S)O[SiH3]; reaction energy -288 ± 1 kJ/mol

OCCC1CO1.[SiH4]
1. [H][H].[SiH3]OCCC1CO1; reaction energy -63 ± 2 kJ/mol
2. OCCCCO[SiH3]; reaction energy -262 ± 2 kJ/mol
3. CC(CCO)O[SiH3]; reaction energy -273 ± 2 kJ/mol

FCC1CO1.[SiH4]
1. CC(CF)O[SiH3]; reaction energy -284 ± 2 kJ/mol
2. FCCCO[SiH3]; reaction energy -270 ± 2 kJ/mol
3. CC1CO1.F[SiH3]; reaction energy -220 ± 2 kJ/mol
4. OCC([SiH3])CF; reaction energy -174 ± 2 kJ/mol
5. FC[C@@H]1O[C@@H]1[SiH3].[H][H]; reaction energy +34 ± 2 kJ/mol